Calculated relative energies of isomers, kcal/mol (electronic energies, gas phase; best shapes found; ±0.6 kcal/mol)

isomer,energy
N=CC1(CN)CCC1=S,0
N/C=C(/CN)CC=C=S,2
N=C[C@]1(CN)C[C@@H]1C=S,3

isomer,energy
C#C/N=C(\C)C(C)(O)Cl,0
C=C/[N+]([O-])=C(/C)C(=C)Cl,29
C#CN(O)/C(C)=C(\C)Cl,52
C=[C-]/[N+](O)=C(/C)C(=C)Cl,74

isomer,energy
C=C1CC[SiH2]N=C1C,0
C=C1CC[SiH2]NC1=C,1
CC1=C(C)N=[SiH]CC1,23
C=CC(=C)/C(C)=N\[SiH3],28
C=C1CC[SiH]=[NH+][C-]1C,28
C=CC(=C)C(C)N=[SiH2],52

isomer,energy
O=CONC=C=CBr,0
BrC#CC1NOCO1,22
BrC1=C=CNOCO1,28

isomer,energy
C=C(CCC=O)NC(C)=O,0
CC(=O)/N=C1/CCCOC1,8
C/C(O)=N/C1=COCCC1,11
C=CC/C(CO)=N/C(C)=O,19
C/C(O)=N/[C@]12COC[C@H]1C2,24
C=C1COCCO/C(C)=N\1,30
C1COCC(/N=C2\CO2)C1,46

isomer,energy
O=C=Cc1ccco1,0
OC#Cc1ccco1,31
O=C/C=C1/C=C[C]O1,53
O=C1C=C2C=CC1O2,68

isomer,energy
C=N[C@]1(O)CS[C@@H](C#CCl)O1,0
C=NC(=O)CSC(O)C#CCl,1
C=NC(O)(C=S)OC=C=CCl,13

isomer,energy
O=C=Cc1ccncc1,0
O=C1C=C2C=CN=CC12,37
O=C=C=C1C=CN=CC1,42
O=C=Cc1c[c-][nH+]cc1,42

isomer,energy
O[C@H]1C[C@@H]2CCN2S1,0
O[C@H](S)C[C@@H]1CC=N1,4
O=CCC1CCN1S,7
O/C=C/C1CCN1S,14

isomer,energy
OC[C@H]1O[C@H](SCF)NP1,0
O=C[C@H](O)[C@H](NP)SCF,4
O/C=C/OC(NP)SCF,23